Lowest calculated barriers found (gas phase, no zero-point energy; reactants and products apart; closed-shell steps only)

reaction, reaction energy, barrier (kcal/mol)
O=C[C@@H]1[C@H]2C[C@@H](S)N1C2>>O=CC1C2CC([S-])[NH+]1C2  15.3 ± 0.6  36.7 ± 0.6
O=C[C@@H]1[C@H]2C[C@@H](S)N1C2>>C[C@H]1CN(C=S)[C@@H]1C=O  -15.9 ± 0.6  68.1 ± 0.6
CCC(=C=O)OC=O>>CCC(=O)C=O.[C-]#[O+]  -11.2 ± 0.3  49.5 ± 0.5
CCC(=C=O)OC=O>>O=COC1(C=O)CC1  -4.5 ± 0.3  54.9 ± 0.3
CCC(=C=O)OC=O>>CC=C=C=O.O=CO  15.7 ± 0.3  60.9 ± 0.3
CCC(=C=O)OC=O>>C/C=C1/OCOC1=O  -18.2 ± 0.3  62.3 ± 0.4
CCC(=C=O)OC=O>>CCC(O)=C=O.[C-]#[O+]  9.3 ± 0.3  63.3 ± 0.3
CCC(=C=O)OC=O>>C/C=C1\OCOC1=O  -19.8 ± 0.3  63.6 ± 0.3
C=C(C)CN=C=[NH+][BH2-]C>>C=C(C)C/N=C/NBC  -45.6 ± 0.6  12.9 ± 0.7
C=C(C)CN=C=[NH+][BH2-]C>>C=C(C)C/N=C\NBC  -43.2 ± 0.6  49.4 ± 0.6
CS(=O)CC(=O)/N=C/F>>[CH2-][S+](C)OC(F)N=C=O  16.8 ± 0.6  36.2 ± 0.6
CS(=O)CC(=O)/N=C/F>>C[S+](O)/C=C([O-])/N=C/F  11.9 ± 0.6  42.4 ± 0.6
CS(=O)CC(=O)/N=C/F>>C=C(O)/N=C/F.C=S=O  28.6 ± 0.6  49.0 ± 0.7
CS(=O)CC(=O)/N=C/F>>[CH2-][S+](C)OC(=O)/N=C/F  17.1 ± 0.6  50.0 ± 0.6
CS(=O)CC(=O)/N=C/F>>[CH2-][S+](O)CC(=O)/N=C/F  28.1 ± 0.6  51.3 ± 0.7
CS(=O)CC(=O)/N=C/F>>[CH2-][S+]1CC(=O)NC(F)O1  6.6 ± 0.6  53.1 ± 0.6
CS(=O)CC(=O)/N=C/F>>CS(=O)/C=C(O)\N=C\F  12.9 ± 0.6  63.2 ± 0.6
C=N/C=C\C=C(\C)OC=O>>CC1(OC=O)C=CC=NC1  -17.6 ± 0.7  30.4 ± 0.7
C=N/C=C\C=C(\C)OC=O>>C=NC(C=O)/C=C\C(C)=O  5.2 ± 0.7  45.6 ± 0.7
C=N/C=C\C=C(\C)OC=O>>C=NC(C=O)/C=C/C(C)=O  4.8 ± 0.7  65.5 ± 0.7
C=N/C=C\C=C(\C)OC=O>>C=N[C]C/C=C(/C)OC=O  32.5 ± 0.7  71.2 ± 0.7
O=c1o[nH]cc(F)oo1>>O=C=O.O=[NH+]/C=C(\[O-])F  -103.1 ± 0.7  0.7 ± 0.6
CC(=O)Oc1ccc(F)cc1>>C=C=O.Oc1ccc(F)cc1  34.7 ± 0.8  70.0 ± 0.8
C#CC1=C[C@@H]2C[C@H]12>>C#CC1=CCC=C1  -45.7 ± 0.3  28.0 ± 2.1
C#CC1=C[C@@H]2C[C@H]12>>C#CC1C=CC1=C  -13.6 ± 0.3  59.1 ± 2.0
C#CC1=C[C@@H]2C[C@H]12>>C#CC1=CC(=C)C1  -19.3 ± 0.3  63.4 ± 2.0
C#CC1=C[C@@H]2C[C@H]12>>C1=CCC2C=CC=12  21.9 ± 0.3  64.4 ± 2.0
C#CC1=C[C@@H]2C[C@H]12>>C#CC1=CC=CC1  -47.0 ± 0.3  71.5 ± 0.3
C=CC=C.Fc1ccccc1>>C=C[C@@H]1C[C@]2(F)C=C[C@H]1C=C2  3.5 ± 0.8  35.3 ± 0.8
C=CC=C.Fc1ccccc1>>C=C[C@@H]1C[C@H]2C=C[C@@H]1C(F)=C2  6.2 ± 0.8  37.2 ± 0.8
C=CC=C.Fc1ccccc1>>C=C=CCC1C=CC=C(F)C1  22.9 ± 0.8  62.6 ± 0.8
C=CC=C.Fc1ccccc1>>C=CC(=C)C1(F)C=CCC=C1  10.2 ± 0.8  69.0 ± 0.8
O/C=N/CC1CO1>>O=CNCC1CO1  -12.5 ± 0.5  36.4 ± 0.5
O/C=N/CC1CO1>>CC(=O)C/N=C/O  -27.6 ± 0.5  60.8 ± 2.1
O/C=N/CC1CO1>>O/C=N/C=C/CO  -13.9 ± 0.5  61.0 ± 0.5
O/C=N/CC1CO1>>O=CCC/N=C/O  -23.1 ± 0.5  62.6 ± 2.1
O/C=N/CC1CO1>>O/C=N/C=C\CO  -13.7 ± 0.5  64.6 ± 0.5
COC1CNC(=C=O)O1>>O=C[C@@]12CO[C@@H](CN1)O2  -25.7 ± 0.6  64.9 ± 2.1
COC1CNC(=C=O)O1>>C=NC(=C=O)OCOC  12.9 ± 0.7  110.9 ± 0.7
COC=C=C(F)OC>>C#CC(F)OC.C=O  15.6 ± 0.6  55.3 ± 0.6
COC=C=C(F)OC>>CO/C=C(\C)C(=O)F  -54.1 ± 0.6  57.4 ± 0.6
COC=C=C(F)OC>>CO/C(F)=C(\C)C=O  -37.8 ± 0.6  63.6 ± 0.6
COC=C=C(F)OC>>C=O.COCC#CF  36.9 ± 0.6  64.6 ± 0.6
COC=C=C(F)OC>>C.COC#CC(=O)F  -3.5 ± 0.6  64.9 ± 2.1
COC=C=C(F)OC>>CF.COC=C=C=O  -0.2 ± 0.6  81.3 ± 0.6